Easiest reactions found, calculated (gas phase, electronic energies; relative to separate molecules; products apart, ions in contact; machine-learned potential)

reaction, barrier, reaction energy (kcal/mol)
CCN(C)C(C)(C)S >> CC[NH+](C)C(C)(C)[S-]  28.3 ± 0.6  +15.3 ± 0.6
CCN(C)C(C)(C)S >> C=C(C)N(C)CC.S  34.0 ± 0.6  +16.3 ± 0.6
CCN(C)C(C)(C)S >> C=C(C)S.CCNC  69.4 ± 0.6  +19.5 ± 0.6
CCN(C)C(C)(C)S >> C=C.CNC(C)(C)S  71.0 ± 0.6  +20.0 ± 0.6
CCN(C)C(C)(C)S >> C.CCN(C)C(C)=S  85.0 ± 2.1  -1.6 ± 0.6
CCN(C)C(C)(C)S >> CCN=C(C)C.CS  92.6 ± 2.1  +9.9 ± 0.6
CC(C)=C/C(=C/N)CO >> C=C(C=N)C=C(C)C.O  38.0 ± 0.7  +8.2 ± 0.6
C/N=c1/oc(Cl)cs1.C=CC(Cl)PO >> C=C[C@@H](Cl)PO[C@]1(NC)OC(Cl)=CS1  26.1 ± 1.0  -5.8 ± 1.0
C/N=c1/oc(Cl)cs1.C=CC(Cl)PO >> C=N[C@@]1(CC[C@@H](Cl)PO)OC(Cl)=CS1  37.2 ± 1.0  -16.3 ± 1.0
C/N=c1/oc(Cl)cs1.C=CC(Cl)PO >> CN(PO)C1(C/C=C/Cl)OC(Cl)=CS1  53.5 ± 1.0  -19.7 ± 1.0
C#CCCN=N.O=C(O)OCS >> C#CCCNNSCOC(=O)O  28.3 ± 0.8  -6.6 ± 0.8
C#CCCN=N.O=C(O)OCS >> C=C(CCN=N)OC(=O)OCS  34.5 ± 0.8  -24.3 ± 0.8
C#CCCN=N.O=C(O)OCS >> N=NCC/C=C/OC(=O)OCS  40.9 ± 0.8  -24.6 ± 0.8
CC=C=C(N=O)C(C)S >> CC#C/C(=N\O)C(C)S  23.0 ± 0.7  -15.5 ± 0.6
CC=C=C(N=O)C(C)S >> C/C=C1\ON=C1C(C)S  28.3 ± 0.6  -16.8 ± 0.6
CC=C=C(N=O)C(C)S >> CC(S)/C(=N/O)C1=CC1  50.4 ± 0.6  +5.5 ± 0.6
CC=C=C(N=O)C(C)S >> C=CS.CCC#CN=O  63.9 ± 0.6  +38.7 ± 0.6
CC=C=C(N=O)C(C)S >> C#C/C(=N\OC)C(C)S  69.1 ± 0.6  -1.4 ± 0.6
CC1=C(S)ON1S.O=C=NC#CF >> CC1=C([S-])ON1S.O=C=[N+]=C=CF  15.7 ± 0.9  +5.1 ± 2.2
CC1=C(S)ON1S.O=C=NC#CF >> CC1=C(SC(=O)N=C=CF)ON1S  30.1 ± 1.0  -31.2 ± 0.9